Easiest reactions found, calculated (gas phase, electronic energies; products apart; closed-shell steps only)

{"reactant": "C=C1OCSC1CC", "reactions_kj_mol": [{"product": "C=S.CCC1CC1=O", "reaction_energy": 204, "barrier": 287, "error": 3}, {"product": "CC/C=C(/C)OC=S", "reaction_energy": 19, "barrier": 294, "error": 9}, {"product": "CC/C=C(\\C)OC=S", "reaction_energy": 25, "barrier": 299, "error": 9}, {"product": "C[C@@H]1[C@H]2SCO[C@@]12C", "reaction_energy": 40, "barrier": 324, "error": 9}, {"product": "C=C=C(CC)SCO", "reaction_energy": 101, "barrier": 373, "error": 2}]}

---

{"reactant": "C=C(SN)P(C)C=O", "reactions_kj_mol": [{"product": "C=C1SNC(O)P1C", "reaction_energy": -28, "barrier": 205, "error": 3}, {"product": "C=C(PC)SNC=O", "reaction_energy": -37, "barrier": 227, "error": 2}, {"product": "C/P=C(/CC=O)SN", "reaction_energy": -7, "barrier": 229, "error": 2, "type": "[1,3] shift of a group"}, {"product": "C/C([S+]=N)=P(/C)=C\\[O-]", "reaction_energy": 60, "barrier": 320, "error": 2, "type": "[1,4] hydrogen shift"}]}